Substituent effects on [R]C(CC=C)=NO, computed (gas phase, electronic energies; closed-shell steps only; lowest routes found; ±3 kJ/mol)

R = dihydroxyboryl: C=CC/C(=N\O)B(O)O → OB(O)C1=NOCCC1

| R | barrier (kJ/mol) | reaction energy (kJ/mol) |
|---|---|---|
| methoxy | 298 | -41 |
| formyl | 298 | -42 |
| acetyl | 299 | -43 |
| dihydroxyboryl | 299 | -43 |
| fluoro | 300 | -42 |
| methylthio | 301 | -39 |
| dimethylamino | 301 | -36 |
| chloro | 301 | -41 |
| silyl | 303 | -41 |
| cyanomethyl | 304 | -38 |
| fluoromethyl | 306 | -38 |
| aminomethyl | 307 | -38 |
| ethyl | 307 | -36 |
| 2-oxopropyl | 308 | -37 |
| methoxymethyl | 308 | -36 |
| 2-hydroxyethyl | 314 | -40 |
| benzyl | 335 | -38 |
| cyclopropyl | 340 | -38 |
| tert-butyl | 340 | -36 |